Computed reactions, easiest found (electronic energies, gas phase; relative to separate molecules; products apart, ions in contact; closed-shell steps only; from a machine-learned potential)

Start: NO[C@]12CCN[C@H](CC1)O2
  NOC1(O)CCC=NCC1   energy change 0.28 ± 0.03 eV; barrier 2.45 ± 0.03 eV
  NOC1=CCNC(O)CC1   energy change 0.77 ± 0.03 eV; barrier 3.10 ± 0.03 eV
  NCCC1(ON)CC=CO1   energy change 0.71 ± 0.03 eV; barrier 3.33 ± 0.03 eV
  CC/C=N/CCC(=O)ON   energy change -0.02 ± 0.03 eV; barrier 3.64 ± 0.03 eV
  C1=C2CCNC(C1)O2.NO   energy change 2.46 ± 0.03 eV; barrier 4.02 ± 0.03 eV
  CCC1(ON)CCN=CO1   energy change 0.19 ± 0.03 eV; barrier 4.35 ± 0.03 eV
  C=N[C@@H]1CC[C@@](C)(ON)O1   energy change 0.56 ± 0.03 eV; barrier 4.81 ± 0.03 eV

---

Start: C=CC[C@]1(C)C[C@]2(CN2S)N1
  C=CC[C@]1(C)C[C@@H](/C=N\S)N1   energy change -0.75 ± 0.03 eV; barrier 1.77 ± 0.03 eV
  C=CCC1(C)CC(N=C)=[NH+]1.[SH-]   energy change 0.94 ± 0.03 eV; barrier 1.91 ± 0.03 eV
  C=CC.CC1=CC2(CN2S)N1   energy change 1.32 ± 0.03 eV; barrier 2.85 ± 0.03 eV  (loss of propene)
  C=CCC(=C)C.N=C1CN1S   energy change 1.00 ± 0.03 eV; barrier 3.31 ± 0.04 eV  (retro-[2+2] cycloaddition)

---

Start: C=CC(=C)CBr.CB1OCS1
  C/C=C(/CBr)CCB1OCS1   energy change -0.87 ± 0.03 eV; barrier 2.28 ± 0.09 eV  (addition)
  C/C=C(/CBr)CC1OB(C)S1   energy change -1.22 ± 0.03 eV; barrier 2.29 ± 0.09 eV  (addition)

---

Start: C=C(O)C(C)C#N
  C=C=O.CC=C=N   energy change 1.85 ± 0.02 eV; barrier 2.48 ± 0.02 eV  (loss of ketene)
  CC(=O)C(C)C#N   energy change -0.47 ± 0.02 eV; barrier 2.60 ± 0.02 eV  ([1,3] hydrogen shift)
  C#CC(C)C#N.O   energy change 1.45 ± 0.02 eV; barrier 3.72 ± 0.02 eV  (loss of water)
  C=C=O.CCC#N   energy change 0.66 ± 0.02 eV; barrier 4.17 ± 0.02 eV  (loss of ketene)

---

Start: C#CC(=C)C(=O)ON
  C#CC1=C([O-])O[NH2+]C1   energy change 1.25 ± 0.03 eV; barrier 1.78 ± 0.03 eV  (ring closure (ring of 5))
  C#CC(=C)C1(O)NO1   energy change 1.01 ± 0.02 eV; barrier 2.92 ± 0.03 eV
  NOC1=C2CC2=CO1   energy change 2.44 ± 0.02 eV; barrier 3.65 ± 0.02 eV

---

Start: N#COC1CN1.O=C=C=NC=O
  N#COC1CN1C(O)=C=NC=O   energy change -1.08 ± 0.04 eV; barrier 1.12 ± 0.04 eV  (addition)

---

Start: CCSOC.COC(C)[SiH3]
  CCSC(C)OC.CO[SiH3]   energy change -1.92 ± 0.03 eV; barrier 2.35 ± 0.09 eV
  C.CCSO[SiH2]C(C)OC   energy change -1.94 ± 0.03 eV; barrier 2.81 ± 0.03 eV
  CCOC.COSCC[SiH3]   energy change -0.18 ± 0.03 eV; barrier 3.66 ± 0.03 eV

---

Start: C=C(C#CF)SCOCC
  C=C=C=CF.CCOC=S   energy change 0.09 ± 0.03 eV; barrier 1.49 ± 0.03 eV
  CCOCCC(=S)C#CF   energy change -0.15 ± 0.03 eV; barrier 2.60 ± 0.03 eV  ([1,3] shift of a group)
  C=C1SCOC(F)=C1CC   energy change -2.61 ± 0.03 eV; barrier 3.13 ± 0.03 eV
  CC1=C=C(F)C(C)OCS1   energy change -1.30 ± 0.03 eV; barrier 3.20 ± 0.03 eV